Calculated relative energies of isomers, kcal/mol (electronic energies, gas phase; best shapes found; ±0.6 kcal/mol)

CC(/C=C\N)=C\OCF < C/C(=C/C=N)COCF < C[C@@H]1[C@@H](C=N)[C@H]1OCF < CC1=C[C@@H](N)[C@H]1OCF < C/C(=C\OCF)C[C]N
0.0, 1.8, 9.8, 10.8, 35.4

CC/C(CN)=N/O < C/C=C(\CN)NO < C/C=C(\[CH-]N)[NH2+]O
0.0, 12.8, 64.5

C=C(F)/N=C1/CC=NS1 < C=C=NC1(F)CC=NS1 < C#C/N=C(/F)C/C=N\S
0.0, 16.2, 42.8

C[C@@H]1[C@H]2C=CS[C@@]12C=O < C=CC1C=CS/C1=C/O < C/C=C(C=O)/C=C\C=S < C[C@@H]1/C(=C/C=S)[C@H]1C=O < C[C@]12[C@@H]3C[C@H]1[C@@]2(C=O)S3
0.0, 4.9, 9.1, 24.7, 28.6